Isomers, calculated energies in kJ/mol (electronic energies, gas phase; best shapes found; from a machine-learned potential, ±3 kJ/mol)

CC#CC1=NCC=C1F  0
CC#CC1=C(F)CC=N1  12
CC#CC1=NC=CC1F  25
C=C=C=C1N=CCC1F  51
CC#CC1=C(F)C[C]N1  152